Lowest calculated barriers found (gas phase, electronic energies; products apart; from a machine-learned potential)

# COP(=O)(OC)OC1CCCC1
  C1=CCCC1.COP(=O)(O)OC   Ea = 40.7 ± 0.8 kcal/mol, energy change 15.3 ± 0.8 kcal/mol
  COP1(O)(OC)OC12CCCC2   Ea = 68.3 ± 0.8 kcal/mol, energy change 46.3 ± 0.8 kcal/mol

---

# CO[C@@H]1CCC[C@H]1C=[N+]=[N-]
  CO[C@]12CCC[C@H]1C=NN2   Ea = 43.0 ± 0.7 kcal/mol, energy change -22.6 ± 0.7 kcal/mol
  CO[C@@H]1CC[C@H]2NN=C[C@H]21   Ea = 43.6 ± 0.7 kcal/mol, energy change -19.0 ± 0.7 kcal/mol
  COC1CCC/C1=C/N=N   Ea = 55.1 ± 0.7 kcal/mol, energy change 2.8 ± 0.7 kcal/mol

---

# [N-]=[N+]=C[C@@H]1CCC[C@H]1Br
  C=C1CCCC1Br.N#N   Ea = 31.7 ± 0.6 kcal/mol, energy change -48.9 ± 0.6 kcal/mol
  Br[C@@H]1CC[C@H]2NN=C[C@@H]12   Ea = 44.0 ± 0.7 kcal/mol, energy change -18.3 ± 0.6 kcal/mol
  Br[C@]12CCC[C@H]1C=NN2   Ea = 46.6 ± 0.6 kcal/mol, energy change -20.8 ± 0.7 kcal/mol
  Br[C@@H]1C[C@@H]2C[C@H]1C=NN2   Ea = 52.8 ± 0.6 kcal/mol, energy change -14.8 ± 0.6 kcal/mol
  Br[C@H]1[C@@H]2C=NN[C@H]1CC2   Ea = 53.8 ± 0.6 kcal/mol, energy change -13.9 ± 0.6 kcal/mol
  N=N/C=C1/CCCC1Br   Ea = 57.7 ± 0.6 kcal/mol, energy change 2.3 ± 0.6 kcal/mol

---

# CS[C@@H]1CCC[C@H]1P(=O)(O)O
  CS[C@@H]1CCC[C@H]1P(=O)=O.O   Ea = 49.5 ± 0.8 kcal/mol, energy change 44.1 ± 0.8 kcal/mol
  CSC1CCCC1=P(O)(O)O   Ea = 63.9 ± 0.8 kcal/mol, energy change 39.6 ± 0.8 kcal/mol
  CSC12CCCC1P2(O)(O)O   Ea = 69.5 ± 0.8 kcal/mol, energy change 52.9 ± 0.8 kcal/mol
  CSC1CCCC1.O=P(=O)O   Ea = 70.9 ± 0.8 kcal/mol, energy change 44.3 ± 0.8 kcal/mol
  CSC1CC2CC1P2(O)(O)O   Ea = 74.4 ± 0.8 kcal/mol, energy change 49.0 ± 0.8 kcal/mol
  CS/C=C\CCC=P(O)(O)O   Ea = 90.8 ± 0.8 kcal/mol, energy change 58.1 ± 0.8 kcal/mol
  C=CCC(C=P(O)(O)O)SC   Ea = 93.2 ± 0.8 kcal/mol, energy change 56.0 ± 0.8 kcal/mol

---

# CO[C@@H]1CCC[C@@H]1N=[N+]=[N-]
  COC1C=NCCC1.N#N   Ea = 38.7 ± 2.1 kcal/mol, energy change -47.6 ± 0.7 kcal/mol
  COC1CCCC1=N.N#N   Ea = 43.0 ± 2.1 kcal/mol, energy change -53.7 ± 0.7 kcal/mol

---

# O=S(=O)(O)OC1CCCC1
  O=S(=O)([O-])[OH+]C1CCCC1   Ea = 36.7 ± 0.7 kcal/mol, energy change 14.3 ± 0.7 kcal/mol
  C1=CCCC1.O=S(=O)(O)O   Ea = 44.9 ± 0.7 kcal/mol, energy change 16.6 ± 0.7 kcal/mol
  O=S1(O)(O)OC12CCCC2   Ea = 79.4 ± 0.7 kcal/mol, energy change 60.3 ± 0.7 kcal/mol
  C=CCCCOS(=O)(=O)O   Ea = 87.0 ± 0.7 kcal/mol, energy change 17.4 ± 0.7 kcal/mol
  O.O=S1(=O)O[C@@H]2CC[C@H]1C2   Ea = 101.8 ± 0.8 kcal/mol, energy change 8.1 ± 0.7 kcal/mol

---

# CS(=O)(=O)O[C@@H]1CCC[C@@H]1C#N
  CS(=O)(=O)O.N#CC1C=CCC1   Ea = 43.6 ± 0.9 kcal/mol, energy change 15.8 ± 0.9 kcal/mol
  C=S(=O)(O)OC1CCCC1C#N   Ea = 69.4 ± 0.8 kcal/mol, energy change 49.5 ± 0.8 kcal/mol
  CS1(=O)(O)OC2CC1CC2C#N   Ea = 86.7 ± 0.8 kcal/mol, energy change 45.6 ± 0.8 kcal/mol
  CS(=O)(=O)O/C=C/CCC=C=N   Ea = 87.4 ± 0.8 kcal/mol, energy change 45.5 ± 0.8 kcal/mol

---

# CN(C)[C@@H]1CCC[C@@H]1C(=O)N=[N+]=[N-]
  CN(C)[C@@H]1CCC[C@@H]1N=C=O.N#N   Ea = 27.8 ± 0.9 kcal/mol, energy change -51.8 ± 0.9 kcal/mol